Calculated reactions (electronic energies, gas phase; ±3 kJ/mol)

{
 "reactant": "CCOC(=C=C=S)CC",
 "reactions_kj_mol": [
  {
   "product": "C=C.CCC(=O)C=C=S",
   "barrier": 192,
   "type": "loss of ethylene"
  },
  {
   "product": "CCC(=O)C(=C=S)CC",
   "barrier": 221,
   "type": "[1,3] shift of a group"
  },
  {
   "product": "CC=O.CCC#CC=S",
   "barrier": 240,
   "type": "loss of acetaldehyde"
  },
  {
   "product": "C=C.CCOC#CC=S",
   "barrier": 319,
   "type": "loss of ethylene"
  }
 ]
}


{
 "reactant": "CON1C(C)=CNC=C1F",
 "reactions_kj_mol": [
  {
   "product": "C=O.CC1=CNCC(F)=N1",
   "barrier": 51,
   "type": "loss of formaldehyde"
  }
 ]
}


{
 "reactant": "C=N[C@@]12OC=N[C@@H]1[C@H]2O",
 "reactions_kj_mol": [
  {
   "product": "C=NC1=C(O)C=NCO1",
   "barrier": 160
  },
  {
   "product": "C=NC(/C=N\\C=O)=C\\O",
   "barrier": 165
  },
  {
   "product": "O[C@@H]1C=N[C@@H]2CN=C1O2",
   "barrier": 178,
   "type": "[3,3] sigmatropic shift"
  },
  {
   "product": "C/N=C1\\OC=NC1C=O",
   "barrier": 206
  },
  {
   "product": "C=NC1(C=O)CN=CO1",
   "barrier": 262
  }
 ]
}